Computed reactions and their energies (electronic energies, gas phase; relative to separate molecules; products apart, ions in contact; closed-shell steps only; from a machine-learned potential, ±0.7 kcal/mol)

Reactions of CCOC(C)(N)CC

| product | reaction energy (kcal/mol) | kind |
|---|---|---|
| CCC(C)=N.CCO | 14.5 | loss of ethanol |
| C=C(N)CC.CCO | 18.8 | loss of ethanol |
| C=C.CCC(C)(N)O | 17.4 | loss of ethylene |
| C=C(CC)OCC.N | 16.6 | loss of ammonia |
| C/C=C(/C)OCC.N | 19.2 | loss of ammonia |

Reactions of CSN1CC(Cl)=CN[SiH]1C

| product | reaction energy (kcal/mol) | kind |
|---|---|---|
| C=S.C[SiH]1NC=C(Cl)CN1 | 20.4 |  |
| C.C[Si]1=[NH+]C=C(Cl)CN1[S-] | 41.3 | loss of methane |
| CSN1C=CC=[NH+][SiH]1C.[Cl-] | -3.6 | loss of chloride |
| CSN1C=C[C@@H](Cl)N[Si@@H]1C | -5.7 |  |

Reactions of C=C(C)N1C=C1.S=C1CCP1

| product | reaction energy (kcal/mol) | kind |
|---|---|---|
| CC(C)(SC1=PCC1)N1C=C1 | -28.8 | addition |
| CC(CSC1=PCC1)N1C=C1 | -27.9 | addition |

Reactions of CCSC#C[C-]1C2=C(CO)[NH+]21

| product | reaction energy (kcal/mol) | kind |
|---|---|---|
| CCSC#CC#CC(=N)CO | -94.2 |  |
| CCSC#CC(=N)C#CCO | -83.2 |  |